[1,5] shift of a group, calculated barrier and reaction energy (gas phase, no zero-point energy; closed-shell steps only; from a machine-learned potential)

barrier, reaction energy in kcal/mol
- CC(C)SC(=C=C=O)C(=O)Br → CC(C)OC#CC(=S)C(=O)Br: 73 ± 2, 24 ± 1
- CCN1C=C(C)C=NOC1 → CC/N=C/C(C)=C\N1CO1: 70 ± 1, 26 ± 1
- CCOC(O)=C=C(C)N=S → CCOS/N=C(/C)C#CO: 35 ± 2, -3 ± 2
- OC1CC(=S)N=C1Br → OSC1=NC(Br)=CC1: 92 ± 1, 10 ± 1
- OC1CC(=S)N=C1Br → O/C=C(Br)/N=C1\CS1: 58 ± 1, 27 ± 1
- COC1(P)C=CC=C(C)O1 → COC1=CC=CC(C)(P)O1: 33 ± 1, -1 ± 1